Isomers by computed energy, kcal/mol (gas phase, no zero-point energy; best shapes found; ±0.6 kcal/mol)

| isomer | energy |
|---|---|
| CNC(C=N)C(C)(C)N | 0 |
| CN[C@H]1[C@@H](N)NC1(C)C | 6 |
| C[NH2+][CH-]C(C)(C)NC=N | 48 |

| isomer | energy |
|---|---|
| CC1=C(C=O)C(N)CC1 | 0 |
| C=C1CCC(N)/C1=C\O | 7 |
| C=C(CC)/C(C=N)=C/O | 14 |

| isomer | energy |
|---|---|
| O=C1NC1F | 0 |
| OC1=NC1F | 4 |
| F/C=C1\NO1 | 52 |
| F[C@H]1[C@@H]2ON12 | 57 |

| isomer | energy |
|---|---|
| C/C(Br)=C1\CSC1=N | 0 |
| C=C1C(=N)SC1(C)Br | 0 |
| C=C(Br)C(=C)C(=N)S | 8 |
| C=C(Br)C1(C)SC1=N | 11 |
| C=C(Br)C1(C)N=C1S | 28 |